Easiest reactions found, calculated (gas phase, no zero-point energy; reactants and products apart; closed-shell steps only; from a machine-learned potential)

reactant: CN(/C=C\[O-])[S+]=O.N=C1OCC1O
product: CN1SO[C@@]2(N[C@H]1C=O)OC[C@@H]2O
barrier: 23.3 ± 0.9 kcal/mol
reaction energy: -19.9 ± 0.9 kcal/mol


reactant: CCN1S[C@@H](C)O[C@H]1C
product: C/C=[N+](\[S-])CC.CC=O
barrier: 24.5 ± 0.7 kcal/mol
reaction energy: 20.8 ± 0.7 kcal/mol

reactant: CCN1S[C@@H](C)O[C@H]1C
product: C/C=N/[C@H](C)O[C@H](C)S
barrier: 67.1 ± 2.1 kcal/mol
reaction energy: 1.4 ± 0.6 kcal/mol

reactant: CCN1S[C@@H](C)O[C@H]1C
product: C=CSN(CC)C(C)O
barrier: 70.1 ± 0.7 kcal/mol
reaction energy: 12.6 ± 0.7 kcal/mol


reactant: COC(F)(C(C)=O)/C(O)=N\O
product: CO/C(C(C)=O)=C(/O)N=O.F
barrier: 41.1 ± 0.8 kcal/mol
reaction energy: 24.4 ± 0.8 kcal/mol

reactant: COC(F)(C(C)=O)/C(O)=N\O
product: CC(=O)/C(F)=C(\O)N=O.CO
barrier: 60.0 ± 0.8 kcal/mol
reaction energy: 32.5 ± 0.8 kcal/mol

reactant: COC(F)(C(C)=O)/C(O)=N\O
product: CC(=O)/C(F)=C(/O)N=O.CO
barrier: 60.8 ± 0.8 kcal/mol
reaction energy: 34.7 ± 0.8 kcal/mol


reactant: CC#C[C@@]1(C)C[C@]1(N)O
product: CC=C=C(C)CC(=N)O
barrier: 31.6 ± 0.6 kcal/mol
reaction energy: -21.9 ± 0.6 kcal/mol

reactant: CC#C[C@@]1(C)C[C@]1(N)O
product: CC#C[C@@]1(C)C[C@]1([NH3+])[O-]
barrier: 41.5 ± 0.6 kcal/mol
reaction energy: 28.6 ± 0.6 kcal/mol

reactant: CC#C[C@@]1(C)C[C@]1(N)O
product: CC#CC(C)(C)C(N)=O
barrier: 44.5 ± 0.7 kcal/mol
reaction energy: -35.1 ± 0.6 kcal/mol


reactant: CS/C(=C/NC#CBr)NCl
product: CSC(=N)/C=N/C#CBr.Cl
barrier: 10.5 ± 0.7 kcal/mol
reaction energy: -18.5 ± 0.7 kcal/mol

reactant: CS/C(=C/NC#CBr)NCl
product: CSC(=N)/C=[NH+]\[C-]=C(/Cl)Br
barrier: 28.3 ± 0.7 kcal/mol
reaction energy: -15.4 ± 0.7 kcal/mol


reactant: C[C@@H]1CS[C@H](C)C1=S
product: CC1=C([S-])C(C)[SH+]C1
barrier: 54.3 ± 0.6 kcal/mol
reaction energy: 44.0 ± 0.6 kcal/mol

reactant: C[C@@H]1CS[C@H](C)C1=S
product: C/C=C(\S)C(C)C=S
barrier: 60.4 ± 2.1 kcal/mol
reaction energy: 20.2 ± 0.6 kcal/mol

reactant: C[C@@H]1CS[C@H](C)C1=S
product: C=CCSC(C)C=S
barrier: 67.1 ± 2.1 kcal/mol
reaction energy: 25.6 ± 0.6 kcal/mol


reactant: CC(C)(CO)C(=O)CN
product: C=O.CC(C)=C(O)CN
barrier: 40.9 ± 0.6 kcal/mol
reaction energy: 29.9 ± 0.6 kcal/mol

reactant: CC(C)(CO)C(=O)CN
product: CC1(C)COC1(O)CN
barrier: 52.5 ± 0.6 kcal/mol
reaction energy: 10.3 ± 0.6 kcal/mol

reactant: CC(C)(CO)C(=O)CN
product: CC(C)(CO)/C(O)=C\N
barrier: 65.3 ± 0.6 kcal/mol
reaction energy: 12.6 ± 0.6 kcal/mol

reactant: CC(C)(CO)C(=O)CN
product: C=N.CC(C)CO.[C-]#[O+]
barrier: 86.4 ± 0.6 kcal/mol
reaction energy: 30.7 ± 0.6 kcal/mol

reactant: CC(C)(CO)C(=O)CN
product: C=O.CC(C)C(=O)CN
barrier: 94.1 ± 0.6 kcal/mol
reaction energy: 21.3 ± 0.6 kcal/mol


reactant: O=C1CS/C(=N\O)S1
product: O=C=CS/C(S)=N\O
barrier: 58.3 ± 0.6 kcal/mol
reaction energy: 30.4 ± 0.6 kcal/mol

reactant: O=C1CS/C(=N\O)S1
product: O/N=c1\scc(O)s1
barrier: 76.4 ± 0.6 kcal/mol
reaction energy: 16.3 ± 0.6 kcal/mol

reactant: O=C1CS/C(=N\O)S1
product: O=NC1SCC(=O)S1
barrier: 79.8 ± 0.6 kcal/mol
reaction energy: 19.2 ± 0.6 kcal/mol

reactant: O=C1CS/C(=N\O)S1
product: ON=C=S.S=C1CO1
barrier: 80.3 ± 0.6 kcal/mol
reaction energy: 70.7 ± 0.6 kcal/mol

reactant: O=C1CS/C(=N\O)S1
product: CC(=O)SC(=S)N=O
barrier: 103.9 ± 0.6 kcal/mol
reaction energy: 36.8 ± 0.6 kcal/mol


reactant: C#CC(C)=O.C=C1PC1C=S
product: CC1=C=C[C@@]2(CO1)P[C@@H]2C=S
barrier: 29.8 ± 0.8 kcal/mol
reaction energy: -11.7 ± 0.8 kcal/mol

reactant: C#CC(C)=O.C=C1PC1C=S
product: C=C(CC1=[PH]=C1C=S)C(C)=O
barrier: 32.5 ± 0.8 kcal/mol
reaction energy: -38.7 ± 0.8 kcal/mol


reactant: C[C@@H](O)[C@](N)(Cl)C=O
product: CC(O)C(=N)C=O.Cl
barrier: 24.0 ± 0.6 kcal/mol
reaction energy: 17.4 ± 0.6 kcal/mol

reactant: C[C@@H](O)[C@](N)(Cl)C=O
product: C=CO.N/C(Cl)=C/O
barrier: 62.2 ± 0.6 kcal/mol
reaction energy: 37.6 ± 0.6 kcal/mol

reactant: C[C@@H](O)[C@](N)(Cl)C=O
product: C=CC(N)(Cl)C=O.O
barrier: 74.8 ± 0.6 kcal/mol
reaction energy: 21.1 ± 0.6 kcal/mol


reactant: C=CC#CC(=N)ON
product: C=CC#CC#N.[NH3+][O-]
barrier: 31.1 ± 0.6 kcal/mol
reaction energy: 33.7 ± 0.6 kcal/mol

reactant: C=CC#CC(=N)ON
product: C=CC=C=C=N.N=O
barrier: 63.1 ± 0.6 kcal/mol
reaction energy: 41.6 ± 2.1 kcal/mol

reactant: C=CC#CC(=N)ON
product: [NH-]C1=C=C=CC[NH2+]O1
barrier: 68.5 ± 0.6 kcal/mol
reaction energy: 57.8 ± 0.6 kcal/mol

reactant: C=CC#CC(=N)ON
product: NOC(N)=C=C1C=C1
barrier: 73.2 ± 0.7 kcal/mol
reaction energy: 51.1 ± 0.6 kcal/mol

reactant: C=CC#CC(=N)ON
product: CC=C=C1N=C1ON
barrier: 73.8 ± 0.6 kcal/mol
reaction energy: 38.2 ± 0.6 kcal/mol

reactant: C=CC#CC(=N)ON
product: C=C=C=C=C=N.NO
barrier: 81.3 ± 0.6 kcal/mol
reaction energy: 49.5 ± 0.6 kcal/mol

reactant: C=CC#CC(=N)ON
product: N=C=C=C=CCON
barrier: 88.1 ± 0.6 kcal/mol
reaction energy: 25.6 ± 0.6 kcal/mol

reactant: C=CC#CC(=N)ON
product: C#CC=C.N#CON
barrier: 107.0 ± 0.6 kcal/mol
reaction energy: 30.6 ± 0.6 kcal/mol


reactant: CC(C)(F)C1=CCC(C[SiH3])C1
product: C=C(C)C1=CCC(C[SiH3])C1.F
barrier: 59.4 ± 0.8 kcal/mol
reaction energy: 12.9 ± 0.8 kcal/mol

reactant: CC(C)(F)C1=CCC(C[SiH3])C1
product: C=C/C(=C\CC[SiH3])C(C)(C)F
barrier: 86.2 ± 0.8 kcal/mol
reaction energy: 19.4 ± 0.8 kcal/mol

reactant: CC(C)(F)C1=CCC(C[SiH3])C1
product: C/C(=C\C/C=C/[SiH3])C(C)(C)F
barrier: 101.6 ± 0.8 kcal/mol
reaction energy: 16.8 ± 0.8 kcal/mol

reactant: CC(C)(F)C1=CCC(C[SiH3])C1
product: C/C(=C\C/C=C\[SiH3])C(C)(C)F
barrier: 103.2 ± 0.8 kcal/mol
reaction energy: 18.9 ± 0.8 kcal/mol